Easiest computed reactions found for C/C=C\O, by partner (gas phase, no zero-point energy; relative to separate molecules; closed-shell steps only)

| partner | products | barrier (kcal/mol) | reaction energy (kcal/mol) |
|---|---|---|---|
| formic acid | CCC(O)OC=O | 25.5 ± 0.3 | -19.3 ± 0.3 |
| methyl vinyl ether | CO[C@H](C)[C@H](C)C=O | 25.7 ± 0.3 | -29.9 ± 0.3 |
| dimethylamine | CCC(O)N(C)C | 47.9 ± 0.5 | -22.7 ± 0.5 |
| methanol | CCC(O)OC | 49.9 ± 0.2 | -22.8 ± 0.2 |
| ethanol | CCOC(C)CO | 60.5 ± 0.3 | -16.0 ± 0.3 |
| trimethylamine | CC(C)C(O)N(C)C | 78.6 ± 0.6 | -27.1 ± 0.6 |